Calculated reaction energies (gas phase, no zero-point energy; relative to separate molecules; products apart, ions in contact; closed-shell steps only; from a machine-learned potential)

# CC[C@@H](CC(=N)N)[C@@H](C)OC
→ CC[C@@H](C=C(N)N)[C@@H](C)OC: ΔE = +0.38 ± 0.03 eV  ([1,3] hydrogen shift)
→ CC[C@@H](CC#N)[C@@H](C)OC.N: ΔE = +0.40 ± 0.03 eV  (loss of ammonia)

# C=C1C[C@@H](C)[C@@H](OC)S1
→ C=C(S)C/C(C)=C\OC: ΔE = +0.94 ± 0.03 eV
→ C=CC(OC)SC(=C)C: ΔE = +1.08 ± 0.03 eV
→ C=C(CC(C)C=O)SC: ΔE = +0.07 ± 0.03 eV
→ CO/C=C(/C)CC(C)=S: ΔE = +0.65 ± 0.03 eV
→ CCC(=S)CC(C)C=O: ΔE = -0.11 ± 0.03 eV
→ C=CCC(C)C(=S)OC: ΔE = +0.23 ± 0.03 eV

# CC(=S)C(N)(C=O)ON
→ C/C(S)=C(/N)C=O.N=O: ΔE = +0.92 ± 0.03 eV
→ CC(=S)[C@@]1(N)ON[C@@H]1O: ΔE = +0.19 ± 0.03 eV
→ CC(=[SH+])C(N)(C=O)O[NH-]: ΔE = +2.04 ± 0.09 eV  ([1,5] hydrogen shift)
→ C[C@@H]1SNO[C@@]1(N)C=O: ΔE = -0.21 ± 0.03 eV

# CCC(F)(F)/C(C=O)=C(/C)N
→ C=C(N)/C(=C\O)C(F)(F)CC: ΔE = +0.45 ± 0.03 eV  ([1,5] hydrogen shift)
→ CC/C(F)=C(/C=O)C(C)=N.F: ΔE = +0.94 ± 0.03 eV  (loss of hydrogen fluoride)
→ C=C.CC(N)C(C=O)=C(F)F: ΔE = +2.04 ± 0.03 eV  (loss of ethylene)
→ CC(N)=C=CO.CC=C(F)F: ΔE = +2.64 ± 0.03 eV
→ CC.CC(=N)C(C=O)=C(F)F: ΔE = +1.55 ± 0.03 eV  (loss of ethane)

# CC[C@@H](Br)[C@@H](C)CSC
→ Br.C/C=C/C(C)CSC: ΔE = +0.94 ± 0.03 eV  (loss of hydrogen bromide)
→ Br.CC/C=C(\C)CSC: ΔE = +0.92 ± 0.03 eV  (loss of hydrogen bromide)
→ Br.C/C=C\C(C)CSC: ΔE = +0.96 ± 0.03 eV  (loss of hydrogen bromide)
→ CSC[C@H](C)C[C@@H](C)Br: ΔE = -0.02 ± 0.03 eV

# C1=C(C2CN2)P1.CC1=CCCP1
→ CC1=PCC[C@@H]1[C@@]1([C@@H]2CN2)CP1: ΔE = -1.79 ± 0.04 eV  (addition)
→ C[C@@]1([C@H]2P=C2[C@H]2CN2)CCCP1: ΔE = -1.31 ± 0.04 eV  (addition)

# C=C/C(=C/C(C)C)NO
→ CC(C)C1CC=C1NO: ΔE = +0.27 ± 0.03 eV  (ring closure (ring of 4))
→ C.C=CC(/C=C\C)=N\O: ΔE = +0.25 ± 0.03 eV  (loss of methane)

# O=CC(=O)C1=CCC=N1
→ O=CC(=O)C1=NC=CC1: ΔE = +0.10 ± 0.03 eV  ([1,5] hydrogen shift)
→ O=CC(=O)C1=NCC=C1: ΔE = +0.02 ± 0.03 eV  ([1,5] hydrogen shift)
→ O=CC(=O)C1=CC[C]N1: ΔE = +1.35 ± 0.03 eV  ([1,2] hydrogen shift)

# CCSPC
→ C=C.CPS: ΔE = +1.08 ± 0.02 eV  (loss of ethylene)

# CCCCC(C)(O)F
→ CCCCC(C)=O.F: ΔE = +0.41 ± 0.02 eV  (loss of hydrogen fluoride)
→ CCC/C=C(/C)O.F: ΔE = +0.86 ± 0.02 eV  (loss of hydrogen fluoride)
→ C=C(O)CCCC.F: ΔE = +0.91 ± 0.02 eV  (loss of hydrogen fluoride)
→ C=C(F)CCCC.O: ΔE = +1.03 ± 0.02 eV  (loss of water)
→ CCC/C=C(\C)F.O: ΔE = +0.99 ± 0.02 eV  (loss of water)
→ C.CCCCC(=O)F: ΔE = +0.14 ± 0.02 eV  (loss of methane)

# C[Si](C)(C)C[OH+]CO
→ C=[O+]C[Si](C)(C)C.O: ΔE = +0.14 ± 0.02 eV  (loss of water)

# CC(C)[C@@H]1O[C@H]1CF
→ CC(C)CC(=O)CF: ΔE = -1.00 ± 0.02 eV
→ CC(C)C(=O)CCF: ΔE = -1.09 ± 0.02 eV
→ CC(C)=CC(O)CF: ΔE = -0.53 ± 0.02 eV
→ CC(C)C(O)/C=C/F: ΔE = -0.43 ± 0.02 eV
→ CC(C)[C@@H]1OC[C@H]1F: ΔE = -0.11 ± 0.02 eV
→ C=C1OC1C(C)C.F: ΔE = +0.75 ± 0.02 eV  (loss of hydrogen fluoride)
→ C/C=C/C.O=CCF: ΔE = +0.32 ± 0.02 eV